Calculated reactions (gas phase, electronic energies; relative to separate molecules; closed-shell steps only; ±0.6 kcal/mol)

From C1=C(c2cccs2)CC1.C=CC=C
- C1=CC[C@@]2(c3cccs3)CC[C@H]2C1: Ea = 22 kcal/mol
- C=C[C@@H]1C[C@H]2C=C[C@]1(C1=CCC1)S2: Ea = 29 kcal/mol
- C1=CC[C@@H]2SC(C3=CCC3)=C[C@@H]2C1: Ea = 31 kcal/mol
- C1=CC[C@@]2(C3=CCC3)SC=C[C@H]2C1: Ea = 34 kcal/mol
- C=CC(=C)C1C=CSC1=C1CCC1: Ea = 56 kcal/mol

From C=Cc1cccnc1
- C1=CC2CC=C2C=N1: Ea = 62 kcal/mol
- C=Cc1cc[c-][nH+]c1: Ea = 89 kcal/mol

From O=C(O)CC1=CCC1.Oc1ccccc1
- O=C(O)C[C@@]12CC[C@@H]1[C@H]1C=C[C@@H]2C=C1O: Ea = 35 kcal/mol

From CCC1(OC#N)CO1
- C/C=C1/CO1.N=C=O: Ea = 37 kcal/mol
- C/C=C1\CO1.N=C=O: Ea = 38 kcal/mol
- CCC1(N=C=O)CO1: Ea = 46 kcal/mol
- C/C=C(\CO)OC#N: Ea = 68 kcal/mol